Computed reactions, easiest found (gas phase, no zero-point energy; reactants and products apart; machine-learned potential)

C1=C2COC(=CC1)C2
- C=C1CC(=O)[C@@H]2C[C@H]12: Ea = 3.7 ± 0.3 kcal/mol; energy change -78.3 ± 0.3 kcal/mol  ([3,3] sigmatropic shift)
- C1[C@@H]2[C@H]1[C@@]13C[C@@]21CO3: Ea = 34.5 ± 2.0 kcal/mol; energy change 2.2 ± 0.4 kcal/mol
- C1=C[C@@]23C[C@]2(C1)CO3: Ea = 34.9 ± 0.5 kcal/mol; energy change -34.3 ± 0.3 kcal/mol
- C1=C[C@@]23CO[C@]2(C1)C3: Ea = 48.6 ± 0.3 kcal/mol; energy change -34.5 ± 0.3 kcal/mol


C[BH2-]OC(=[NH2+])CC
- CBOC(N)CC: Ea = 19.3 ± 0.5 kcal/mol; energy change -18.7 ± 0.5 kcal/mol  ([1,3] hydrogen shift)
- BOC(=N)CC.C: Ea = 31.3 ± 0.5 kcal/mol; energy change 5.3 ± 0.5 kcal/mol  (loss of methane)
- BOC(C)(N)CC: Ea = 40.0 ± 0.5 kcal/mol; energy change -9.2 ± 0.5 kcal/mol  ([1,3] shift of a group)


O=C1O[C@@H]2N=CC[C@]12O
- O=C=O.OC1=CN=CC1: Ea = 35.0 ± 0.6 kcal/mol; energy change -16.1 ± 0.6 kcal/mol  (retro-[2+2] cycloaddition)
- O=C1OC=N[C@@H]2C[C@]12O: Ea = 46.1 ± 2.1 kcal/mol; energy change 3.7 ± 0.6 kcal/mol  ([1,3] shift of a group)
- O=C=C(O)C/C=N\C=O: Ea = 46.2 ± 0.7 kcal/mol; energy change 27.9 ± 0.6 kcal/mol
- O=C1OC=NCC=C1O: Ea = 54.8 ± 0.6 kcal/mol; energy change 0.4 ± 0.6 kcal/mol
- O=C(O)C1(O)C=CN=C1: Ea = 56.1 ± 0.6 kcal/mol; energy change -3.6 ± 0.6 kcal/mol
- O=C1O[C@@H]2NC=C[C@]12O: Ea = 73.7 ± 0.7 kcal/mol; energy change 0.0 ± 0.6 kcal/mol
- O=C1CC=NCOC1=O: Ea = 81.3 ± 0.6 kcal/mol; energy change 4.5 ± 0.6 kcal/mol


CC(O)CCCl.O=C1CC=CO1
- C[C@@H](CCCl)O[C@@]1(O)CC=CO1: Ea = 39.1 ± 0.8 kcal/mol; energy change -1.5 ± 0.8 kcal/mol  (addition)
- C[C@@H](CCCl)O[C@@H]1COC(=O)C1: Ea = 61.3 ± 0.8 kcal/mol; energy change -14.2 ± 0.8 kcal/mol  (addition)
- C/C=C\OC(=O)OC(C)CCCl: Ea = 76.3 ± 0.8 kcal/mol; energy change -12.3 ± 0.8 kcal/mol
- C[C@@](O)(CCCl)[C@H]1COC(=O)C1: Ea = 95.6 ± 0.9 kcal/mol; energy change -23.5 ± 0.8 kcal/mol  (addition)